Calculated relative energies of isomers, kcal/mol (gas phase, electronic energies; best shapes found; from a machine-learned potential, ±0.4 kcal/mol)

isomer,energy
CCCC(C)C(=O)CC,0.0
CC[C@@]1(C)OCC[C@@H]1C,4.7
CCOC1(C)CCCC1,8.1
C=CC(C)(CC)OCC,24.4